Loss of water, calculated (gas phase, no zero-point energy; products apart; closed-shell steps only; ±0.6 kcal/mol)

reaction energy, barrier in kcal/mol
OC1NC=NC1(Cl)Cl → ClC1(Cl)C=NC=N1.O: +19.6, 53.9
NCCC(N)SO → NCCC(N)=S.O: -19.1, 60.4
C[C@@H](NO)O[C@H](F)CO → CC(=N)OC(F)CO.O: -33.2, 64.1
O=C(NO)OCO → O.O=C1NOCO1: +10.2, 65.1
C=C(F)N(O)CCC → C=C(F)/N=C/CC.O: -28.9, 65.2
CCO/C=N/C(C)O → C=C/N=C/OCC.O: +15.4, 71.2
CC/N=C(/CC)C(C)O → C/C=N\C(=C\C)CC.O: +9.5, 73.6
OCC(O)(C=S)OCCl → O.OCC(=C=S)OCCl: +30.5, 76.9
O[C@@]1(S)C[C@@H]2CCN[C@@H]21 → O.SC1=C2NCCC2C1: +26.2, 80.1
CBC(/C=C/CO)P(C)CC → C=C=CC(BC)P(C)CC.O: +21.3, 80.3